Partners for CO: lowest computed barriers found (electronic energies, gas phase; reactants and products apart; closed-shell steps only; machine-learned potential)

formaldehyde oxide: COCOO, barrier -0.17 ± 0.01 eV, ΔE -2.19 ± 0.01 eV
methylenetrimethylphosphorane: COP(C)(C)(C)C, barrier 0.12 ± 0.02 eV, ΔE -0.94 ± 0.02 eV
phosphaethene: COPC, barrier 1.10 ± 0.01 eV, ΔE -1.54 ± 0.01 eV
formonitrile oxide: CO/C=N\O, barrier 1.11 ± 0.02 eV, ΔE -1.21 ± 0.02 eV
hydrazoic acid: C[OH+][NH-].N#N, barrier 1.76 ± 0.02 eV, ΔE 1.37 ± 0.02 eV
methyl vinyl ether: COC(C)OC, barrier 1.96 ± 0.01 eV, ΔE -0.94 ± 0.01 eV
cyclopentadiene: COC1C=CCC1, barrier 2.16 ± 0.01 eV, ΔE -0.53 ± 0.01 eV
phosphine: COP.[H][H], barrier 2.81 ± 0.01 eV, ΔE 0.22 ± 0.01 eV
trimethylphosphine: C.COP(C)C, barrier 3.14 ± 0.02 eV, ΔE -0.49 ± 0.02 eV
ammonia: CN.O, barrier 3.58 ± 0.02 eV, ΔE -0.16 ± 0.01 eV